[1,4] hydrogen shift: 6 computed examples (electronic energies, gas phase; closed-shell steps only; machine-learned potential)

(barrier; kJ/mol)
- NC1=C=NC=CC1=S → [NH-]C1=C=NC=CC1=[SH+]: 96 ± 9
- C=C=C(N)N(C)C(C)C → C=C[C-](N)[N+](C)=C(C)C: 140 ± 3
- CC(=C=NO)OCN → C/C(=C\[N-]O)OC=[NH2+]: 164 ± 2
- CC1(C)C=C(Cl)SN1 → CC1(C)CC(Cl)=S=N1: 242 ± 2
- CNNBC#CSN → CNN/[BH-]=C\C#S#[NH+]: 302 ± 2
- CC/C(F)=C\SN → CCC(F)C=S=N: 328 ± 2